Easiest reactions found, calculated (electronic energies, gas phase; relative to separate molecules; ±3 kJ/mol)

Reactant: C#C/C=C(/N)COC(C)=S
Product: C[C@@]12C=C=C[C@@](N)(CO1)S2
Barrier: 154 kJ/mol
Reaction energy: 70 kJ/mol

Reactant: C#C/C=C(/N)COC(C)=S
Product: C#CC(SC(C)=O)C(=C)N
Barrier: 162 kJ/mol
Reaction energy: -25 kJ/mol

Reactant: C#C/C=C(/N)COC(C)=S
Product: C=C=C/C(N)=C/OC(C)=S
Barrier: 203 kJ/mol
Reaction energy: -2 kJ/mol

Reactant: C#C/C=C(/N)COC(C)=S
Product: C#C/C=C(\CO)NC(C)=S
Barrier: 253 kJ/mol
Reaction energy: -7 kJ/mol

Reactant: C#C/C=C(/N)COC(C)=S
Product: C#C[C@@H]1SC(=C)OC[C@@H]1N
Barrier: 310 kJ/mol
Reaction energy: 45 kJ/mol

Reactant: C1CSP1.CNC(=S)CS
Product: CNC(CS)SP1CCS1
Barrier: 137 kJ/mol
Reaction energy: -71 kJ/mol